Calculated relative energies of isomers, kcal/mol (gas phase, electronic energies; best shapes found; machine-learned potential, ±0.7 kcal/mol)

isomer,energy
COC1CSCC1=O,0.0
COC1([O-])C[S+]2CC21,61.3
CO[C@]12CSC[C@@H]1O2,77.6

isomer,energy
C/C=N/C1CCC(NC)=N1,0.0
C/C=N/C(C)=N/C(C)=N\C,12.4
C=C(/N=C(C)/N=C/C)NC,18.9

isomer,energy
CC(=O)CCOC(=O)OCCN,0.0
CC(=O)CCOC1(O)NCCO1,10.5
C=C(O)CCOC(=O)OCCN,12.2

isomer,energy
CC(CP)O/N=C/NO,0.0
CC(CP)O/N=C\NO,0.1
C[C@H](CP)ON[C@@H]1NO1,15.2

isomer,energy
C/C(O)=N/C(C#N)C(=O)S,0.0
C/C(O)=N/C(C#N)C(O)=S,2.1
CC(=O)/N=C(/C#N)C(O)S,9.4
CC(=O)N1[C@H](C#N)[C@@]1(O)S,20.4

isomer,energy
COCO[N+](=O)/C=C/[Si](C)(C)C,0.0
COCO[N+](O)=C=C[Si](C)(C)C,13.3
C[O+]1CO[N+]([O-])=CC1[Si](C)(C)C,16.4